Isomers, calculated energies in kcal/mol (electronic energies, gas phase; best shapes found)

| isomer | energy |
|---|---|
| CC[C@@]1(C)C[C@H](C)CCO1 | 0.0 |
| CC[C@@H](C)C[C@H](C)CC=O | 6.3 ± 0.4 |
| C=C[C@@H](C)C[C@@](C)(O)CC | 12.4 ± 0.4 |
| C=C(CC)CC(C)CCO | 17.7 ± 0.4 |

| isomer | energy |
|---|---|
| CC(=O)[C@@]1(S)P[C@]1(O)F | 0.0 |
| CC(=O)C(=S)C(O)(F)P | 1.6 ± 0.6 |
| CC(=O)[C@@]1(S)O[C@]1(F)P | 15.3 ± 0.6 |

| isomer | energy |
|---|---|
| C=C1CCC(SC)CS1 | 0.0 |
| CS[C@@H]1CC[C@]2(CS2)C1 | 2.5 ± 0.6 |
| C=C(CCC(C)=S)SC | 14.2 ± 0.6 |
| C=CCCC(C=S)SC | 21.2 ± 0.6 |
| C=C=CCC(CS)SC | 34.3 ± 0.6 |
| C#CCCC(CS)SC | 34.7 ± 0.6 |

| isomer | energy |
|---|---|
| BN/C=N/CN(C)C | 0.0 |
| BN/C=N\CN(C)C | 0.2 ± 0.6 |
| [BH3-][NH2+]C1=NCN(C)C1 | 19.1 ± 0.6 |
| [BH3-][NH+]=C=NCN(C)C | 40.6 ± 0.6 |

| isomer | energy |
|---|---|
| C=C1C[SiH2]OCC1C | 0.0 |
| CC1=C(C[SiH3])COC1 | 38.7 ± 0.6 |
| C=C(C[SiH3])C(C)C=O | 39.3 ± 0.6 |
| C=C(C[SiH3])/C(C)=C\O | 44.3 ± 0.6 |

| isomer | energy |
|---|---|
| C[C@@H](N)[C@@H]1[C@@H](N)N1C | 0.0 |
| CC(C=N)CN(C)N | 8.1 ± 0.6 |
| CCC(C=N)N(C)N | 9.2 ± 0.6 |
| C/C(=C\N)CN(C)N | 10.5 ± 0.6 |
| C[C@@H]1[C@@H](N)[C@@H]1N(C)N | 19.1 ± 0.6 |

| isomer | energy |
|---|---|
| C=C1C=C=C(F)C(Cl)OC1=S | 0.0 |
| CC12C=C1C(F)=C(Cl)OC2=S | 10.0 ± 0.8 |
| CC1=C([S-])[O+]=C(Cl)C(F)=C=C1 | 15.5 ± 0.8 |
| CC1(Cl)OC(=S)C2=CC2=C1F | 16.6 ± 0.8 |

| isomer | energy |
|---|---|
| N=C1CC(/N=C/N)C(Cl)=C1Cl | 0.0 |
| N/C=N/C1=C(Cl)C(Cl)=C(N)C1 | 1.0 ± 0.8 |
| N=CNC1=C(Cl)C(Cl)=C(N)C1 | 1.4 ± 0.8 |
| N/C=N/C1=CC(N)C(Cl)=C1Cl | 9.0 ± 0.8 |
| N[C@@H]1N=C2C[C@@]1(N)C(Cl)=C2Cl | 93.3 ± 2.1 |

| isomer | energy |
|---|---|
| CB(OCP(C)CO)/C(C)=C\S | 0.0 |
| C[BH-]([OH+]CP(C)C=O)/C(C)=C\S | 41.1 ± 0.8 |
| C[BH-](/C(C)=C\S)[O+]1CP(C)C1O | 43.1 ± 0.8 |

| isomer | energy |
|---|---|
| CC[C@@]1(N)/C(=C/F)[Si@H]1C | 0.0 |
| CCC1([SiH2]C)N/C1=C/F | 5.4 ± 0.7 |
| CCC(N)(C#CF)[SiH2]C | 15.2 ± 0.7 |
| CC/C([C]F)=C(/N)[SiH2]C | 18.9 ± 0.7 |